Calculated barriers (gas phase, no zero-point energy; relative to separate molecules; closed-shell steps only; machine-learned potential, ±0.6 kcal/mol)

From NN1C=CC(CO)[SiH2]1
  C=O.NN1CC=C[SiH2]1   Ea = 51 kcal/mol  (loss of formaldehyde)
  C=C1C=CN(N)[SiH2]1.O   Ea = 66 kcal/mol  (loss of water)
  [NH3+]N1[C-]=CC(CO)[SiH2]1   Ea = 70 kcal/mol  ([1,3] hydrogen shift)
  N=[N+]1[CH-]CC(CO)[SiH2]1   Ea = 77 kcal/mol  ([1,4] hydrogen shift)
  NN1C[C@@H]2OC[C@@H]2[SiH2]1   Ea = 81 kcal/mol
  C=O.NN1C=CC[SiH2]1   Ea = 89 kcal/mol  (loss of formaldehyde)


From CC(C)(F)P12=CC1O2.CC12C=C1N2
  CC(C)(F)P1C[C@@H]([C@@H]2C3=N[C@@]32C)O1   Ea = 21 kcal/mol


From C/C(=C/C(=O)Cl)CC=O
  Cc1ccoc(=O)c1.Cl   Ea = 33 kcal/mol  (loss of hydrogen chloride)
  CC(=C/C=O)/C=C(\O)Cl   Ea = 34 kcal/mol  ([1,5] hydrogen shift)
  C/C(C=C=O)=C\C=O.Cl   Ea = 42 kcal/mol  (loss of hydrogen chloride)
  C=C(C)/C=C(/Cl)OC=O   Ea = 44 kcal/mol  ([1,5] shift of a group)
  CC(=C=C=O)CC=O.Cl   Ea = 49 kcal/mol  (loss of hydrogen chloride)
  C=C1C[C@@H](O)[C@@H]1C(=O)Cl   Ea = 60 kcal/mol
  CC1C=C(Cl)OC(=O)C1   Ea = 62 kcal/mol